Computed reactant, transition state and product (gas phase, no zero-point energy; machine-learned potential, ±2 kJ/mol)

CC1(C)[C@@H](CO)C[C@@H]1Cl → C=CCl.CC(C)=CCO (retro-[2+2] cycloaddition)

Reactant (Å):
C 0.17 -0.09 1.97
C -0.17 0.39 0.58
C -1.67 0.32 0.34
C 0.34 1.79 0.12
Cl 1.77 2.38 1.01
C 0.73 1.18 -1.24
C 0.65 -0.22 -0.59
C 0.07 -1.35 -1.41
O -0.16 -2.52 -0.63
H -0.33 0.51 2.73
H -0.17 -1.13 2.08
H 1.24 -0.06 2.15
H -2.03 -0.70 0.43
H -2.19 0.94 1.08
H -1.95 0.70 -0.65
H -0.38 2.60 0.13
H -0.05 1.33 -1.98
H 1.68 1.49 -1.65
H 1.64 -0.51 -0.22
H 0.72 -1.57 -2.26
H -0.91 -1.08 -1.80
H 0.69 -2.81 -0.28

Transition state (Å), 271 kJ/mol above it:
C -0.21 -0.02 2.12
C -0.60 0.01 0.68
C -2.03 -0.08 0.28
C 1.34 2.26 -0.22
Cl 2.85 2.00 0.53
C 0.77 1.20 -1.09
C 0.48 -0.13 -0.35
C 0.16 -1.20 -1.40
O -0.12 -2.47 -0.83
H -1.06 0.20 2.77
H 0.18 -1.01 2.41
H 0.58 0.70 2.33
H -2.35 -1.13 0.20
H -2.67 0.41 1.01
H -2.22 0.38 -0.69
H 0.94 3.25 -0.12
H -0.15 1.58 -1.53
H 1.46 1.00 -1.92
H 1.41 -0.43 0.15
H 0.98 -1.27 -2.12
H -0.74 -0.93 -1.95
H 0.67 -2.76 -0.36

Product (Å), at 95 kJ/mol:
C -0.10 0.38 1.95
C -0.40 -0.40 0.71
C -1.79 -0.23 0.17
C 1.28 2.89 -0.47
Cl 2.65 2.10 0.23
C 0.50 2.32 -1.38
C 0.52 -1.18 0.14
C 0.30 -2.00 -1.10
O -0.51 -3.16 -0.87
H -0.80 0.13 2.75
H 0.92 0.20 2.30
H -0.21 1.45 1.76
H -1.98 -0.84 -0.71
H -2.52 -0.50 0.93
H -1.97 0.82 -0.08
H 1.14 3.89 -0.10
H -0.33 2.88 -1.78
H 0.67 1.31 -1.72
H 1.50 -1.24 0.60
H 1.26 -2.29 -1.53
H -0.23 -1.43 -1.86
H -0.23 -3.54 -0.04

Changing bonds at start, saddle and product (Å; atoms numbered as listed): C2–C4 1.56, 3.10, 3.88; C6–C7 1.54, 1.55, 3.82


C/C=C/C(COC)OCC → CC/C=C\COC.CC=O (loss of acetaldehyde)

Reactant (Å):
C -0.87 -2.87 -1.56
C -0.47 -1.47 -1.25
C 0.29 -1.13 -0.20
C 0.74 0.25 0.16
C 0.12 1.38 -0.67
O 0.52 1.38 -2.02
C 1.87 1.73 -2.21
O 0.54 0.50 1.55
C -0.82 0.52 1.97
C -0.84 0.46 3.48
H -0.49 -3.57 -0.82
H -1.96 -2.97 -1.59
H -0.50 -3.17 -2.54
H -0.80 -0.70 -1.93
H 0.64 -1.91 0.47
H 1.82 0.30 0.06
H 0.38 2.33 -0.19
H -0.97 1.28 -0.68
H 2.00 1.92 -3.27
H 2.12 2.63 -1.65
H 2.55 0.93 -1.91
H -1.31 1.44 1.63
H -1.36 -0.33 1.54
H -0.39 -0.47 3.82
H -1.86 0.52 3.85
H -0.27 1.29 3.90

Transition state (Å), 193 kJ/mol above it:
C -1.35 -2.43 -0.33
C -0.71 -1.07 -0.45
C 0.66 -0.89 -0.23
C 1.15 0.40 -0.12
C 0.59 1.57 -0.90
O 0.89 1.51 -2.28
C 2.26 1.68 -2.55
O 0.26 0.95 1.54
C -0.96 0.51 1.65
C -1.26 -0.38 2.83
H -0.85 -3.03 0.44
H -2.40 -2.36 -0.08
H -1.27 -2.97 -1.27
H -1.20 -0.41 -1.15
H 1.21 -1.68 0.25
H 2.15 0.52 0.26
H 0.98 2.49 -0.46
H -0.49 1.60 -0.82
H 2.37 1.73 -3.62
H 2.64 2.60 -2.09
H 2.85 0.83 -2.17
H -1.76 1.23 1.39
H -1.14 -0.33 0.67
H -0.56 -1.22 2.84
H -2.28 -0.76 2.80
H -1.12 0.17 3.76

Product (Å), at 6 kJ/mol:
C -1.17 -2.40 -1.52
C -1.30 -1.33 -0.43
C 0.01 -1.06 0.23
C 0.75 0.04 0.06
C 0.35 1.20 -0.82
O 0.21 0.84 -2.19
C 1.45 0.48 -2.76
O 0.72 2.67 2.10
C -0.16 1.97 2.55
C 0.04 0.90 3.57
H -0.76 -3.32 -1.12
H -2.14 -2.62 -1.97
H -0.51 -2.04 -2.31
H -1.70 -0.42 -0.87
H 0.41 -1.85 0.86
H 1.70 0.12 0.58
H 1.07 2.01 -0.72
H -0.63 1.58 -0.53
H 1.27 0.26 -3.81
H 2.17 1.31 -2.68
H 1.88 -0.40 -2.27
H -1.20 2.11 2.20
H -2.01 -1.68 0.32
H 1.09 0.81 3.82
H -0.33 -0.05 3.16
H -0.54 1.13 4.46

Bond lengths, start to saddle to product (Å; atoms in order): C4–O8 1.43, 1.96, 3.32; C9–H23 1.09, 1.30, 4.66; C2–H23 3.14, 1.41, 1.09


CCC(C)(O)N=C=S → C/C=C(/C)O.N#CS

Reactant (Å):
C -0.09 -2.08 0.08
C -0.66 -0.74 -0.37
C -0.11 0.45 0.40
C -0.69 1.76 -0.10
O -0.41 0.24 1.75
N 1.34 0.51 0.24
C 2.15 0.47 -0.64
S 3.28 0.41 -1.74
H -0.30 -2.25 1.13
H -0.54 -2.89 -0.50
H 0.99 -2.12 -0.07
H -1.74 -0.73 -0.24
H -0.46 -0.58 -1.43
H -0.45 1.91 -1.15
H -1.77 1.75 0.03
H -0.27 2.59 0.47
H -0.07 0.98 2.26

Transition state (Å), 146 kJ/mol above it:
C -0.07 -2.19 -0.04
C -0.43 -0.79 -0.46
C -0.48 0.23 0.48
C -1.10 1.56 0.20
O 0.05 0.00 1.67
N 1.91 1.85 0.36
C 2.09 1.17 -0.56
S 2.15 0.09 -1.83
H -0.85 -2.64 0.58
H 0.07 -2.82 -0.92
H 0.86 -2.19 0.53
H -1.16 -0.68 -1.25
H 0.63 -0.38 -1.10
H -1.02 1.79 -0.86
H -2.15 1.50 0.47
H -0.62 2.35 0.77
H 0.32 0.84 2.08

Product (Å), at 96 kJ/mol:
C -0.28 -2.28 -0.21
C -0.84 -0.91 -0.45
C -0.65 0.14 0.35
C -1.22 1.50 0.13
O 0.10 -0.01 1.49
N 2.31 2.23 0.77
C 2.43 1.38 -0.02
S 2.61 0.15 -1.17
H -1.07 -2.98 0.05
H 0.22 -2.67 -1.10
H 0.44 -2.26 0.61
H -1.47 -0.76 -1.31
H 1.32 -0.23 -1.04
H -1.77 1.54 -0.81
H -1.91 1.75 0.95
H -0.44 2.26 0.11
H 0.41 0.85 1.78

Changing bonds at start, saddle and product (Å; atoms numbered as listed): C2–H13 1.09, 1.31, 2.33; C3–N6 1.46, 2.88, 3.65; S8–H13 3.88, 1.76, 1.35